Loss of methylamine: 6 computed examples (gas phase, no zero-point energy; products apart; closed-shell steps only; ±0.6 kcal/mol)

(barrier, reaction energy; kcal/mol)
C[C@H](Br)[C@](F)(S)CN | CC(Br)C(F)=S.CN | 76.4 | 21.7
C[C@H](O)C1=C[C@H]1CN | CC(O)=C1C=C1.CN | 96.6 | 36.0
C=NC(C)(N)NC | C=NC(C)=N.CN | 59.9 | 13.9
CNC(C)SCN | C=CSCN.CN | 74.5 | 21.2
CNC(C)(N)CCS | CC(=N)CCS.CN | 54.6 | 12.4
CNC(N)(CN)N(C)CN | CN.CN(CN)C(=N)CN | 51.1 | 5.7